Easiest reactions found, calculated (electronic energies, gas phase; products apart; closed-shell steps only; from a machine-learned potential)

product, reaction energy, barrier (kcal/mol)

C/C=N/C(CC)CO
C=O.CC/C=N\CC	26.6 ± 0.6	54.7 ± 0.6
C=C.CC/N=C/CO	28.3 ± 0.6	60.5 ± 0.6

* * *

CC/C(Cl)=C\Cl
CC=C=CCl.Cl	31.3 ± 0.4	75.0 ± 0.4
CCC#CCl.Cl	36.5 ± 0.4	77.9 ± 0.4
ClCC1(Cl)CC1	7.4 ± 0.4	86.4 ± 2.0

* * *

C[C@H]1N[C@@](C#N)(CN)O1
CC=N.N#CC(=O)CN	4.8 ± 0.6	32.9 ± 0.6
CC=O.N#CC(=N)CN	2.4 ± 0.6	43.1 ± 0.6
C=N.CC1NC(=C=N)O1	61.7 ± 0.6	66.0 ± 0.6